Calculated reaction energies (gas phase, no zero-point energy; products apart; machine-learned potential, ±0.7 kcal/mol)

Reactions of CCOC#C[C@]1(Cl)[C@H]2CN21

| product | reaction energy (kcal/mol) |
|---|---|
| C=C.O=C=C[C@]1(Cl)[C@H]2CN21 | -12.4 |
| C=C/N=C(/Cl)C#COCC | -33.8 |
| CCOC#CC1(Cl)[C-]2C[NH+]21 | 41.7 |